Loss of acetic acid: 5 computed examples (gas phase, no zero-point energy; products apart; closed-shell steps only; from a machine-learned potential, ±0.6 kcal/mol)

(reaction energy, barrier; kcal/mol)
C=C(O)O/C(=C\O)NN → CC(=O)O.NN=C=CO: -5.5, 30.2
COCN(O)CC(=O)O → CC(=O)O.COCN=O: 21.8, 107.9
C=C=C(C)OC(C)(O)F → CC#CCF.CC(=O)O: 2.3, 50.8
C=C(O)OC(N)Br → CC(=O)O.N=CBr: -13.3, 30.0
CC(=O)OC(=S)CO → CC(=O)O.OC=C=S: 25.2, 44.3